Easiest reactions found, calculated (gas phase, no zero-point energy; relative to separate molecules; ±0.6 kcal/mol)

Reactant: C=P.CC(=N)N(C)C
Product: C=C(NPC)N(C)C
Barrier: 20.2 kcal/mol
Reaction energy: -21.7 kcal/mol

Reactant: C=P.CC(=N)N(C)C
Product: C=C(NCP)N(C)C
Barrier: 24.5 kcal/mol
Reaction energy: -8.0 kcal/mol

Reactant: C=P.CC(=N)N(C)C
Product: CP/N=C(/C)N(C)C
Barrier: 26.0 kcal/mol
Reaction energy: -27.4 kcal/mol